Isomers by computed energy, kcal/mol (gas phase, electronic energies; best shapes found; machine-learned potential)

isomer,energy
N#C[C@H](CF)[C@H](C#N)CC=O,0
N#C[C@@H]1CCO[C@]12N=C2CF,36 ± 1
N#C[C@H](CC=O)C1=N[C@@H]1CF,40 ± 1
N#C[C@H](/C=C\O)C1=N[C@@H]1CF,47 ± 1

---

isomer,energy
C[C@@H]1NN[C@@H](CO)NN1,0
C/C=N/NC(CO)NN,5 ± 1
CC(NN)N/N=C/CO,7 ± 1
C=CNNC(CO)NN,17 ± 1
C[C@H](NN)NN[C@@H]1CO1,27 ± 1
CC1NN[C-](CO)N[NH2+]1,69 ± 1

---

isomer,energy
CC[C@H]1CC[C@H](P(C)C)C1=O,0
CCC1CCC(P(C)C)=C1O,7 ± 1
CCC(=C=O)CCCP(C)C,26 ± 1

---

isomer,energy
O=C1CCCC1c1cccs1,0
OC1=C(c2cccs2)CCC1,4 ± 1
OC1=CCCC1c1cccs1,11 ± 1
CCCC(=C=O)c1cccs1,20 ± 1
O=C1[C@@H]2CC[C@H]1[C@]21C=CCS1,32 ± 1
C=C=CC(=S)C1CCCC1=O,43 ± 1
O=C1CCCC1C=C=CC=S,45 ± 1
[O-]C1=CCC[C@H]1[C@H]1C=CC=[S+]1,60 ± 2
O=C1[C@@H]2CC[C@H]1[C@H]1C=C[C@H]2S1,134 ± 1

---

isomer,energy
S/C=C/C1=CSC1,0
C1S[C@H]2[C@@H]1[C@@H]1S[C@H]21,5 ± 1
C1S[C@]12C[C@@H]1S[C@@H]12,7 ± 1
S[C@H]1C=C2CS[C@@H]21,28 ± 1
SCC1=CC(S)=C1,43 ± 1

---

isomer,energy
O=C1CSC1,0
CC(=O)C=S,2 ± 1
C1=CSCO1,9 ± 1
OCC=C=S,18 ± 1
S=CC1CO1,29 ± 1
C1O[C@H]2S[C@@H]12,31 ± 1
S/C=C1\CO1,38 ± 1
C=[O+]/C=C/[S-],59 ± 2
[O-]CC1C=[S+]1,89 ± 2

---

isomer,energy
CCC1(C(C)=O)CCOCO1,0
CC[C@]1(C(C)=O)OCO[C@@H]1C,0
C=C[C@]1(CC)OCO[C@]1(C)O,9 ± 1
C=CC(CC)(OCO)C(C)=O,14 ± 1
C=CC(CC)(OCO)C(=C)O,27 ± 1

---

isomer,energy
C[C@@]1(O)CC[C@@H](B(O)O)C1=O,0
O=C1[C@H](CO)CC[C@H]1B(O)O,5 ± 1
OCC1=C(O)C(B(O)O)CC1,15 ± 1
OB(O)[C@@H]1CC[C@H]2CO[C@]21O,25 ± 1
C=CC(CO)/C(O)=C\B(O)O,35 ± 1
C=CC(B(O)O)/C(O)=C/CO,36 ± 1

---

isomer,energy
OB(O)OC1=CCCC1,0
O=C1CCCC1B(O)O,8 ± 1
OB(O)C1=C(O)CCC1,14 ± 1
OB(O)C1CCC=C1O,23 ± 1
CCCC(=C=O)B(O)O,25 ± 1
O=CCC/C=C\B(O)O,35 ± 1
OB(O)[C@]12CCC[C@H]1O2,35 ± 1
O=C=CCCCB(O)O,37 ± 1
C=CC(B(O)O)C(=C)O,41 ± 1
OB(O)[C@H]1[C@H]2CC[C@@]12O,59 ± 1

---

isomer,energy
CNC(N)C(=O)S,0
CNC(N)C(O)=S,2 ± 1
CN/C(N)=C(/O)S,11 ± 1